Lowest calculated barriers found (gas phase, no zero-point energy; relative to separate molecules; machine-learned potential, ±4 kJ/mol)

product, barrier, reaction energy (kJ/mol)

**N=C=CC(N)=S.Nn1ccoc1=S**
N#C[C@H](C(N)=S)[C@@H]1CN(N)C(=S)O1	101	-163  (addition)